Calculated start, saddle point and product (gas phase, no zero-point energy; ±3 kJ/mol)

C=NC(CC)C(C)(C)N → CC(C)=N.CC/C=N/C

Reactant (Å):
C -0.550 -1.153 2.275
N -0.903 -0.724 1.136
C 0.079 0.020 0.363
C -0.384 1.474 0.292
C -0.305 2.179 1.640
C 0.263 -0.669 -1.015
C 1.434 -0.037 -1.757
C -1.004 -0.579 -1.855
N 0.584 -2.091 -0.855
H -1.265 -1.699 2.880
H 0.453 -0.996 2.685
H 1.060 -0.009 0.868
H 0.230 2.009 -0.432
H -1.411 1.493 -0.075
H -0.946 1.697 2.375
H 0.716 2.169 2.024
H -0.621 3.218 1.554
H 1.243 1.005 -2.003
H 2.346 -0.086 -1.159
H 1.605 -0.584 -2.682
H -1.233 0.453 -2.111
H -1.852 -0.998 -1.316
H -0.860 -1.142 -2.776
H 1.427 -2.195 -0.300
H -0.157 -2.550 -0.340

Transition state (Å), 203 kJ/mol above it:
C -0.420 -1.680 1.760
N -0.893 -0.516 1.254
C -0.027 0.320 0.736
C -0.501 1.675 0.299
C -0.459 2.670 1.459
C 0.350 -0.973 -1.119
C 1.542 -0.209 -1.624
C -0.962 -0.758 -1.813
N 0.530 -2.173 -0.570
H -1.156 -2.331 2.216
H 0.564 -1.683 2.237
H 1.037 0.230 0.989
H 0.118 2.052 -0.518
H -1.523 1.579 -0.067
H -1.116 2.338 2.261
H 0.549 2.755 1.863
H -0.779 3.660 1.137
H 1.328 0.852 -1.734
H 2.400 -0.328 -0.962
H 1.819 -0.589 -2.610
H -1.159 0.299 -1.982
H -1.772 -1.180 -1.223
H -0.940 -1.262 -2.782
H 1.502 -2.303 -0.297
H -0.083 -2.239 0.508

Product (Å), at 41 kJ/mol:
C -0.626 -1.301 1.808
N -0.636 -0.061 1.053
C 0.272 0.783 1.316
C 0.361 2.107 0.627
C 0.295 3.258 1.627
C 0.129 -1.732 -1.689
C 0.728 -0.487 -2.282
C -1.361 -1.845 -1.782
N 0.791 -2.662 -1.119
H -1.595 -1.430 2.287
H 0.159 -1.326 2.572
H 1.027 0.581 2.089
H 1.307 2.157 0.082
H -0.450 2.172 -0.097
H -0.645 3.237 2.177
H 1.107 3.191 2.352
H 0.374 4.219 1.125
H 0.273 0.393 -1.828
H 1.806 -0.453 -2.130
H 0.520 -0.447 -3.351
H -1.816 -1.054 -1.183
H -1.689 -2.814 -1.417
H -1.690 -1.711 -2.813
H 1.785 -2.437 -1.125
H -0.477 -2.133 1.120

Changing bonds at start, saddle and product (Å; atoms numbered as listed): C3-C6 1.55, 2.29, 3.92; N9-H25 1.01, 1.24, 2.63; C1-H25 2.99, 1.41, 1.09